Calculated reactions (gas phase, no zero-point energy; relative to separate molecules; machine-learned potential, ±0.02 eV)

Reactions of O=CO.OC[SiH2]Cl

| product | barrier (eV) |
|---|---|
| OCO[SiH](Cl)CO | 1.24 |
| OC(O)OC[SiH2]Cl | 1.61 |
| O=CCl.OC[SiH2]O | 1.63 |
| O.O=COC[SiH2]Cl | 1.74 |
| O=CO[SiH](Cl)CO.[H][H] | 1.88 |

Reactions of C/N=C1\CCN1

| product | barrier (eV) |
|---|---|
| C=[NH+]C(=C)[N-]C | 2.37 |
| C=C.CN=C=N | 2.50 |
| CNC1=NCC1 | 2.58 |